Loss of ammonia: 12 computed examples (electronic energies, gas phase; products apart; closed-shell steps only; from a machine-learned potential)

reaction energy, barrier in kcal/mol
- C[SiH2]CC(C)(N)SC → C[SiH2]/C=C(/C)SC.N: 15.2 ± 0.6, 64.7 ± 0.6
- C[SiH2]CC(C)(N)SC → C[SiH2]/C=C(\C)SC.N: 16.1 ± 0.6, 64.9 ± 0.6
- C=C[C@@H](F)[C@@](N)(O)CC → C=CC(F)C(=O)CC.N: 10.1 ± 0.6, 41.5 ± 0.6
- CCO[C@@H](N)[C@](C)(N)OC → C=C(OC)C(N)OCC.N: 19.0 ± 0.7, 82.5 ± 0.7
- CCC(=C=N)/C(Cl)=C/ON → CCC(=C=N)C(Cl)=C=O.N: -24.2 ± 0.7, 71.2 ± 0.7
- C=CC(C)CC(C)(C)N → C=CC(C)C=C(C)C.N: 15.2 ± 0.6, 76.1 ± 0.6
- CC[C@@](C)(N)[C@@H](C)C(C)=O → C=C(CC)C(C)C(C)=O.N: 15.4 ± 0.7, 79.3 ± 0.7
- CC[C@@H](C)CC[C@H](N)O → CCC(C)CCC=O.N: 9.9 ± 0.6, 41.6 ± 0.6
- C[C@@H](N)[C@@H](C=S)CO → C=CC(C=S)CO.N: 19.7 ± 0.6, 79.1 ± 0.6
- CN(N)NCO → C/N=N/CO.N: -12.0 ± 0.4, 53.0 ± 2.0
- C=NSCC(N)NC → C=NSC/C=N/C.N: 10.1 ± 0.6, 58.7 ± 0.6
- CC(=O)/C(C)=C(/C)N(N)O → CC(=O)/C(C)=C(/C)N=O.N: 1.6 ± 0.7, 43.9 ± 0.7